Calculated reactions, lowest barriers found (gas phase, electronic energies; reactants and products apart; closed-shell steps only; machine-learned potential)

From CC1=C=CC(CO)SS1
1. CC1=C(/C=C\CO)S1=S; barrier 25.3 ± 0.7 kcal/mol, reaction energy 14.5 ± 0.7 kcal/mol
2. C#CC(C)=S.OCC=S; barrier 43.1 ± 0.6 kcal/mol, reaction energy 28.7 ± 0.6 kcal/mol
3. CC1=C(CC(=S)CO)S1; barrier 64.0 ± 0.7 kcal/mol, reaction energy 13.6 ± 0.6 kcal/mol
4. C=C1C=C=C(C)SS1.O; barrier 64.4 ± 0.6 kcal/mol, reaction energy 9.3 ± 0.6 kcal/mol
5. C[C@@H]1SS[C@@H]2C=C1OC2; barrier 65.6 ± 0.8 kcal/mol, reaction energy -6.1 ± 0.7 kcal/mol
From CN1C=C(O)[C@@H](Cl)[C@@](C)(O)C1
1. CN1CC(=O)[C@@H](Cl)[C@@](C)(O)C1; barrier 67.3 ± 0.8 kcal/mol, reaction energy -4.2 ± 0.8 kcal/mol
2. CC(=O)C(Cl)/C(O)=C\N(C)C; barrier 101.1 ± 0.8 kcal/mol, reaction energy 14.0 ± 0.8 kcal/mol
From FC1=C=C(F)[C@@H]2OC[C@]2(F)S1
1. FC#C/C(F)=C\OCC(F)=S; barrier 33.9 ± 0.8 kcal/mol, reaction energy 11.0 ± 0.8 kcal/mol
2. C=C(F)SC(F)=C=C(F)C=O; barrier 61.4 ± 0.9 kcal/mol, reaction energy -12.0 ± 0.8 kcal/mol
3. FC#CC(F)=S.FC1=COC1; barrier 62.2 ± 0.8 kcal/mol, reaction energy 47.2 ± 0.8 kcal/mol
4. Fc1cocc(F)sc(F)c1; barrier 68.9 ± 2.1 kcal/mol, reaction energy -21.8 ± 0.8 kcal/mol
5. F.FC1=C=C(F)C2OC=C2S1; barrier 79.8 ± 0.8 kcal/mol, reaction energy 19.9 ± 0.8 kcal/mol
From NCC1=COPC1
1. NCC1C=[O+][P-]C1; barrier 48.6 ± 0.5 kcal/mol, reaction energy 32.9 ± 2.1 kcal/mol
2. NC/C(C=O)=C/P; barrier 61.6 ± 0.6 kcal/mol, reaction energy 19.6 ± 0.5 kcal/mol
3. NCC12COP1C2; barrier 65.4 ± 0.5 kcal/mol, reaction energy 14.5 ± 0.5 kcal/mol
4. C=C1CPOC1N; barrier 69.4 ± 0.5 kcal/mol, reaction energy -4.5 ± 0.5 kcal/mol
5. NC/C(C=P)=C/O; barrier 78.8 ± 0.5 kcal/mol, reaction energy 23.5 ± 0.5 kcal/mol
From CC=C=C[SiH2]C(O)O
1. C/C=C/C=[SiH2].O=CO; barrier 45.5 ± 0.6 kcal/mol, reaction energy 6.6 ± 0.6 kcal/mol
2. CC=C=C[SiH2]C=O.O; barrier 47.1 ± 0.6 kcal/mol, reaction energy 13.0 ± 0.6 kcal/mol
3. C/C=C1/C[SiH2]C(O)O1; barrier 56.8 ± 0.6 kcal/mol, reaction energy -19.4 ± 0.6 kcal/mol
4. CCC1=C[SiH2]C(O)O1; barrier 57.8 ± 0.6 kcal/mol, reaction energy -24.7 ± 0.6 kcal/mol
5. CC=C=C/[SiH]=C\O.O; barrier 70.4 ± 0.6 kcal/mol, reaction energy 34.4 ± 0.6 kcal/mol
6. C#CC=C.OC(O)[SiH3]; barrier 77.6 ± 0.6 kcal/mol, reaction energy 37.2 ± 0.6 kcal/mol
From CCCCC(=O)CCN
1. C=C(O)CCCC.C=N; barrier 49.7 ± 0.6 kcal/mol, reaction energy 33.6 ± 0.6 kcal/mol
2. CCCCC1(O)CCN1; barrier 54.3 ± 0.6 kcal/mol, reaction energy 14.8 ± 0.6 kcal/mol
3. C=C(O)CCN.C=CC; barrier 65.1 ± 0.6 kcal/mol, reaction energy 34.9 ± 0.6 kcal/mol
4. CCC/C=C(\O)CCN; barrier 74.2 ± 0.6 kcal/mol, reaction energy 7.4 ± 0.6 kcal/mol
5. C=CCC.NCCC=O; barrier 81.4 ± 0.6 kcal/mol, reaction energy 30.0 ± 0.6 kcal/mol
6. CCCC.O=C1CCN1; barrier 93.7 ± 0.6 kcal/mol, reaction energy 13.5 ± 0.6 kcal/mol
7. CCCC.NCC=C=O; barrier 94.7 ± 0.6 kcal/mol, reaction energy 29.6 ± 0.6 kcal/mol
8. NCCC1CCCCO1; barrier 96.3 ± 2.1 kcal/mol, reaction energy 3.8 ± 0.6 kcal/mol
From C/C=N/C(N=C=O)NN
1. CC#N.NN/C=N\C=O; barrier 53.2 ± 0.6 kcal/mol, reaction energy 7.4 ± 0.6 kcal/mol
2. C/C=N/C=N\C=O.N=N; barrier 61.6 ± 0.6 kcal/mol, reaction energy 34.7 ± 0.6 kcal/mol
3. C=CNC(N=C=O)NN; barrier 72.2 ± 0.6 kcal/mol, reaction energy 6.0 ± 0.6 kcal/mol
From C=COCC.O=C1N=CC1O
1. CCOC(C)N1C=C(O)C1=O; barrier 33.4 ± 0.8 kcal/mol, reaction energy -20.3 ± 0.8 kcal/mol
2. CCOC(C)OC1=NC=C1O; barrier 50.9 ± 0.8 kcal/mol, reaction energy 13.5 ± 0.8 kcal/mol
3. CCOCCOC1C=NC1=O; barrier 60.4 ± 0.8 kcal/mol, reaction energy -12.2 ± 0.8 kcal/mol
4. C=CO[C@@H](C)[C@@H]1N=C(O)[C@@H]1O; barrier 75.9 ± 2.2 kcal/mol, reaction energy -24.9 ± 0.8 kcal/mol
From BO[C@@H](SCO)N(C)[C@H](O)S
1. BOC(NC)SCO.OC=S; barrier 33.4 ± 0.8 kcal/mol, reaction energy 12.3 ± 0.8 kcal/mol
2. BOC(NC)SCO.O=CS; barrier 39.7 ± 0.8 kcal/mol, reaction energy 11.4 ± 0.8 kcal/mol
3. BOC(SCO)N(C)C=S.O; barrier 41.6 ± 0.8 kcal/mol, reaction energy -1.3 ± 0.8 kcal/mol
4. BO[C@@H](S)N(C)[C@H](O)S.C=O; barrier 61.2 ± 0.8 kcal/mol, reaction energy 23.2 ± 0.8 kcal/mol
From C=CC[C@@H](C)[C@@](C)(O)S
1. C=CCC(C)C(C)=S.O; barrier 40.6 ± 0.6 kcal/mol, reaction energy 10.1 ± 0.6 kcal/mol
2. C=CCC(C)C(C)=O.S; barrier 45.2 ± 0.6 kcal/mol, reaction energy 7.2 ± 0.6 kcal/mol
3. C[C@@H]1C[C@@H](C)[C@@](C)(O)S1; barrier 48.7 ± 0.6 kcal/mol, reaction energy -22.8 ± 0.6 kcal/mol
4. C[C@@H]1C[C@H](C)S[C@]1(C)O; barrier 49.1 ± 0.6 kcal/mol, reaction energy -23.1 ± 0.6 kcal/mol
5. C[C@@H]1C[C@H](C)O[C@@]1(C)S; barrier 54.2 ± 0.6 kcal/mol, reaction energy -14.6 ± 0.6 kcal/mol
6. C[C@@H]1CCCS[C@]1(C)O; barrier 59.7 ± 2.1 kcal/mol, reaction energy -22.6 ± 0.6 kcal/mol
7. C=CCC(C)C(=C)S.O; barrier 68.5 ± 0.6 kcal/mol, reaction energy 14.9 ± 0.6 kcal/mol
8. C=CCCC.CC(O)=S; barrier 71.3 ± 0.7 kcal/mol, reaction energy 7.5 ± 0.6 kcal/mol
9. C.C=CCC(C)C(O)=S; barrier 85.1 ± 2.1 kcal/mol, reaction energy 3.9 ± 0.6 kcal/mol
From CN/C(Br)=C/CO
1. Br.CN=C=CCO; barrier 33.3 ± 0.5 kcal/mol, reaction energy 22.9 ± 0.6 kcal/mol
2. C/N=C(\Br)CCO; barrier 60.3 ± 0.5 kcal/mol, reaction energy -12.4 ± 0.5 kcal/mol
3. CN[C@@H](Br)[C@@H]1CO1; barrier 81.7 ± 0.5 kcal/mol, reaction energy 7.8 ± 0.5 kcal/mol
From C#C[C@@H](Cl)[C@@H](C=C=CC)OC
1. C#C[C@@]1(Cl)[C@H](OC)[C@@H]1/C=C\C; barrier 52.1 ± 0.8 kcal/mol, reaction energy -2.9 ± 0.8 kcal/mol